Isomers by computed energy, kcal/mol (gas phase, no zero-point energy; best shapes found; machine-learned potential, ±0.6 kcal/mol)

isomer,energy
CC1=NOC1CO,0.0
C=CC(C)(O)N=O,2.7
C/C(=C\CO)N=O,6.1
C[C@@H](N=O)[C@H]1CO1,21.4

isomer,energy
CCC(C)/C=[NH+]/C,0.0
CC(C)C=[N+](C)C,1.7
CCCC=[N+](C)C,3.0
C=[N+](C)CC(C)C,7.8

isomer,energy
CN1CC(=C=O)C(F)=CS1,0.0
C/N=C/C(=C=O)C(F)C=S,6.6
C=NCC(=C=O)C(F)C=S,13.6
C=[N+]1C/C(=C/[O-])C(F)=CS1,33.7
CN1CC2=C(F)C(S1)C2=O,51.1

isomer,energy
O=C/C=C\CN=C=S,0.0
C=CC(C=O)N=C=S,2.0
O=C[C@@H]1C[C@H]1N=C=S,3.8
C=CC(C=O)SC#N,7.2